Isomers, calculated energies in kcal/mol (electronic energies, gas phase; best shapes found; from a machine-learned potential, ±0.6 kcal/mol)

C/C=C(Br)/C=C\Cl < C/C=C\C(Br)=C\Cl < C[C@@H]1C=C(Cl)[C@@H]1Br < C[C@@H]1[C@H]2[C@H](Cl)[C@]21Br
0.0, 1.4, 5.2, 27.6

---

C1=CC(C2OC[SiH2]2)=CC1 ≈ C1=CCC(C2OC[SiH2]2)=C1 < C1=C[C@@]2(CC1)[C@H]1OC[Si@@H]12 < C1=CC(C2[OH+]C[SiH-]2)=CC1
0.0, 0.0, 21.1, 51.8